[1,3] hydrogen shift, calculated (gas phase, electronic energies; closed-shell steps only; from a machine-learned potential, ±0.6 kcal/mol)

(barrier, reaction energy; kcal/mol)
C=N/C(=N\O)C(C)O → C=N/C(NO)=C(/C)O: 67.4, 7.2
CC1NC(=O)NO1 → CC1NC(O)=NO1: 60.4, 11.8
C/C(CC1(C)CC1)=N\N → C/C(=C/C1(C)CC1)NN: 67.9, 9.9
CC1=NC(=S)CCC1 → C=C1CCCC(=S)N1: 61.9, -8.5
C#C[C@]1(Cl)CCCC(=O)[C@H]1S → C#C[C@]1(Cl)CCC=C(O)[C@H]1S: 71.8, 7.7
O=C1CC(O)CN1 → OC1=CC(O)CN1: 77.2, 23.6
C[C@]1(S)C[C@](N)(O)N1 → C[C@]1([S-])C[C@](N)(O)[NH2+]1: 30.7, 14.9
CN=C=CN=O → CN=C=C=NO: 46.2, 9.3
C[C@H]1OC=C(S)O[C@@H]1C → C[C@H]1OCC(=S)O[C@@H]1C: 50.9, -5.7
CC/N=C(/N)C(C)(C)F → CCNC(=N)C(C)(C)F: 43.4, -5.8